Computed reactions, easiest found (gas phase, electronic energies; relative to separate molecules; from a machine-learned potential)

{
  "reactant": "C=CC=C.COC(=O)CC(F)(F)F",
  "reactions_kcal_mol": [
    {
      "product": "COC1(CC(F)(F)F)CC=CCO1",
      "reaction_energy": -5.1,
      "barrier": 39.5,
      "error": 0.9,
      "type": "[4+2] cycloaddition"
    },
    {
      "product": "C/C=C\\CC(C(=O)OC)C(F)(F)F",
      "reaction_energy": -22.2,
      "barrier": 53.2,
      "error": 0.9,
      "type": "addition"
    },
    {
      "product": "C/C=C\\CCOC(=O)CC(F)(F)F",
      "reaction_energy": -23.8,
      "barrier": 56.7,
      "error": 2.2,
      "type": "addition"
    }
  ]
}

* * *

{
  "reactant": "C=CC=C.COC(=O)CCC#N",
  "reactions_kcal_mol": [
    {
      "product": "COC1(CCC#N)CC=CCO1",
      "reaction_energy": -7.2,
      "barrier": 40.4,
      "error": 0.8,
      "type": "[4+2] cycloaddition"
    },
    {
      "product": "C=CCCO/C(=C\\CC#N)OC",
      "reaction_energy": 15.0,
      "barrier": 54.1,
      "error": 0.8,
      "type": "addition"
    },
    {
      "product": "C/C=C\\CCOC(=O)CCC#N",
      "reaction_energy": -23.7,
      "barrier": 57.7,
      "error": 2.2,
      "type": "addition"
    },
    {
      "product": "C=C/C=C\\C(=N)CCC(=O)OC",
      "reaction_energy": -8.8,
      "barrier": 94.5,
      "error": 0.8,
      "type": "addition"
    }
  ]
}

* * *

{
  "reactant": "C=CC=C.CC(=O)COC(C)=O",
  "reactions_kcal_mol": [
    {
      "product": "C=CCCOC(=C)COC(C)=O",
      "reaction_energy": -0.4,
      "barrier": 44.5,
      "error": 0.5,
      "type": "addition"
    },
    {
      "product": "C=CC(C)CC(=O)COC(C)=O",
      "reaction_energy": -20.6,
      "barrier": 51.2,
      "error": 2.1,
      "type": "addition"
    }
  ]
}

* * *

{
  "reactant": "C=C/C=C/OC.COC(=O)CC(N)=O",
  "reactions_kcal_mol": [
    {
      "product": "COC(=O)C[C@@]1(N)CC=C[C@H](OC)O1",
      "reaction_energy": -10.7,
      "barrier": 34.5,
      "error": 1.0,
      "type": "[4+2] cycloaddition"
    }
  ]
}